Lowest calculated barriers found (electronic energies, gas phase; products apart; closed-shell steps only; from a machine-learned potential)

From CC(=O)CC[C@H](CN)[C@@H]1CO1

| product | barrier (kcal/mol) | reaction energy (kcal/mol) |
|---|---|---|
| CC(=O)CCC(CN)CC=O | 63.3 ± 2.1 | -21.7 ± 0.8 |
| CC(=O)CCC(CN)C(C)=O | 66.1 ± 2.2 | -29.4 ± 0.8 |

---

From NCC(CC(N)=O)c1ccc(N)cc1

| product | barrier (kcal/mol) | reaction energy (kcal/mol) |
|---|---|---|
| N=C(O)CC(CN)c1ccc(N)cc1 | 46.6 ± 1.0 | 12.6 ± 1.0 |
| C=N.NC(=O)C/C=C1\C=CC(N)=CC1 | 68.6 ± 1.0 | 53.4 ± 1.0 |
| N=C1C=CC(C(CN)CC(N)=O)=CC1 | 83.6 ± 1.0 | 25.7 ± 1.0 |
| C=N.NC(=O)CCc1ccc(N)cc1 | 102.6 ± 1.0 | 22.6 ± 1.0 |

---

From CCCC(CN)[Si](C)(C)C

| product | barrier (kcal/mol) | reaction energy (kcal/mol) |
|---|---|---|
| C.CCCC(CN)=[Si](C)C | 93.5 ± 0.7 | 48.5 ± 0.7 |
| C=N.CCCC[Si](C)(C)C | 104.8 ± 0.8 | 20.0 ± 0.7 |

---

From CC#CC(CN)CC1CC1

| product | barrier (kcal/mol) | reaction energy (kcal/mol) |
|---|---|---|
| C=N.CC=C=CCC1CC1 | 52.6 ± 0.7 | 25.6 ± 0.7 |
| C=C(C#CC)CC1CC1.N | 67.6 ± 0.7 | 12.3 ± 0.7 |
| C=C1CC1.CC=C=CCN | 71.4 ± 0.7 | 37.9 ± 0.7 |
| C=N.CC#CCCC1CC1 | 102.4 ± 0.7 | 23.4 ± 0.7 |

---

From COC(=O)CCCN

| product | barrier (kcal/mol) | reaction energy (kcal/mol) |
|---|---|---|
| COC1(O)CCCN1 | 42.9 ± 0.6 | 10.2 ± 0.6 |
| CO.NCCC=C=O | 79.5 ± 0.6 | 42.8 ± 0.6 |
| C=O.NCCCC=O | 80.6 ± 0.6 | 36.1 ± 0.6 |
| C.NC1CCC(=O)O1 | 90.2 ± 0.6 | -4.7 ± 0.6 |
| NCCCC1(O)CO1 | 91.4 ± 0.6 | 30.9 ± 0.6 |
| C=O.NCCC[C]O | 108.9 ± 0.6 | 87.5 ± 0.6 |

---

From N#CCCC(CN)CN

| product | barrier (kcal/mol) | reaction energy (kcal/mol) |
|---|---|---|
| C=C(CN)CN.C=C=N | 72.8 ± 0.7 | 50.5 ± 0.6 |
| C=C(CN)CCC#N.N | 74.4 ± 0.7 | 14.2 ± 0.6 |
| NCC1(CN)CC[C]N1 | 88.0 ± 0.7 | 35.6 ± 0.6 |
| NCC1CC[C]NNC1 | 93.2 ± 0.6 | 63.3 ± 0.6 |
| NC[C@H]1CC[C]N[C@@H]1N | 93.5 ± 2.1 | 36.0 ± 0.6 |
| C=N.N#CCCCCN | 108.2 ± 0.7 | 23.0 ± 0.6 |

---

From C=CC(CN)CC(=O)OC

| product | barrier (kcal/mol) | reaction energy (kcal/mol) |
|---|---|---|
| C=C[C@H]1CN[C@@](O)(OC)C1 | 42.1 ± 0.7 | 10.0 ± 0.7 |
| C=C[C@H]1CN[C@](O)(OC)C1 | 43.6 ± 0.7 | 8.9 ± 0.7 |
| C=CC1CNC(=O)C1.CO | 44.8 ± 0.7 | 6.2 ± 0.7 |
| C/C=C/CC(=O)OC.C=N | 50.4 ± 0.7 | 21.7 ± 0.7 |
| C=C(OC)OC/C=C/CN | 60.8 ± 0.7 | 37.9 ± 0.7 |
| COC1=C[C@H](CN)[C@H](C)O1 | 79.6 ± 0.7 | 15.5 ± 0.7 |
| C=CCCC(=O)OC.C=N | 104.9 ± 0.7 | 23.0 ± 0.7 |

---

From N#Cc1ccc(CC(C#N)CN)cc1

| product | barrier (kcal/mol) | reaction energy (kcal/mol) |
|---|---|---|
| C=C1C=CC(C#N)=CC1N=C=CCN | 72.1 ± 1.0 | 64.4 ± 1.0 |
| N#CC1=C[C@H]2C(=CC1)C[C@H](C#N)[C@@H]2N | 99.3 ± 1.0 | 15.6 ± 1.0 |
| C=N.N#CCCc1ccc(C#N)cc1 | 103.4 ± 1.0 | 23.0 ± 1.0 |

---

From C=C(C)CC(CN)C1CC1

| product | barrier (kcal/mol) | reaction energy (kcal/mol) |
|---|---|---|
| C=C(C)CC(CN)C(=C)C | 74.3 ± 2.1 | -8.9 ± 0.7 |
| CC1(C)C[C@H](CN)[C@H]2C[C@H]21 | 92.0 ± 0.7 | -17.7 ± 0.7 |
| C=C(C)CCC1CC1.C=N | 105.3 ± 0.7 | 22.8 ± 0.7 |

---

From NCC(CCCl)CC(=O)O

| product | barrier (kcal/mol) | reaction energy (kcal/mol) |
|---|---|---|
| OC1(O)CC(CCCl)CN1 | 40.9 ± 0.7 | 6.8 ± 0.7 |
| C=C(CCCl)CC(=O)O.N | 66.7 ± 0.7 | 14.1 ± 0.7 |
| C=C(O)O.N/C=C/CCCl | 71.2 ± 0.7 | 44.7 ± 0.7 |
| CC(CN)CCCl.O=C=O | 76.2 ± 0.7 | -4.4 ± 0.7 |
| CC(CCCl)CNC(=O)O | 84.1 ± 0.7 | -11.3 ± 0.7 |
| C=N.O=C(O)CCCCCl | 105.3 ± 0.7 | 21.4 ± 0.7 |

---

From NC[C@H](Cc1ccccc1)[C@@H]1CO1

| product | barrier (kcal/mol) | reaction energy (kcal/mol) |
|---|---|---|
| CC(=O)C(CN)Cc1ccccc1 | 62.6 ± 2.2 | -30.1 ± 0.9 |
| C=C(Cc1ccccc1)C1CO1.N | 72.0 ± 0.9 | 12.9 ± 0.9 |

---

From COc1ccc(CCCN)cc1

| product | barrier (kcal/mol) | reaction energy (kcal/mol) |
|---|---|---|
| COC1=C[C@H]2NCCC[C@@H]2C=C1 | 82.5 ± 0.8 | 17.3 ± 0.8 |